Calculated relative energies of isomers, kcal/mol (gas phase, no zero-point energy; best shapes found; machine-learned potential, ±0.7 kcal/mol)

Cc1cc(COC(F)(F)F)no1  0.0
CC#C/C(COC(F)(F)F)=N/O  47.0
CC#CC(COC(F)(F)F)N=O  63.2
C=C=C1C(COC(F)(F)F)N1O  82.1

---

Cc1ccc(C/C=N/O)cc1  0.0
Cc1ccc(CCN=O)cc1  15.6
CC1=C[C@H]2ON=CC[C@@H]2C=C1  25.1
C=C1C=CC(CCN=O)C=C1  44.7
CC1=C[C@H]2C3=C[C@@H]1ON2CC3  58.0

---

C[C@H]1CC(=S)O[C@@H]1C  0.0
C=CC(C)CC(=O)S  10.5
CC(=O)C(C)CC=S  11.7

---

CC(=O)Cc1ccon1  0.0
C#CC1=NOC(C)(O)C1  38.5
CC1=CC(N=O)C=CO1  41.5
C#CC(CC(C)=O)N=O  62.8
C#CC(/C=C(\C)O)N=O  74.6
C=C(C)OC=C=CN=O  83.4

---

OB(O)CBOC(F)(F)F  0.0
CB(OC(F)(F)F)B(O)O  10.3
OBCOB(O)C(F)(F)F  18.7
OB(O)BCOC(F)(F)F  60.2

---

CC#COC(C)CCC#N  0.0
CC(=C=O)NC1=C(C)CC1  0.4
CC#COC(C)(C#N)CC  4.1
CC#COC1(C)CCC1=N  22.3

---

C=CCCCOP(=O)([O-])O  0.0
O=P([O-])(O)OCC1CCC1  4.0
[CH2-]CCC1COP(=O)(O)O1  64.6
[CH2-]CC1COP(=O)(O)OC1  65.7

---

C/C=C/C(N)=C=NCCO  0.0
CC/C=C(/N)C1=NC1CO  1.5
CCC/C(N)=C1N=C/1CO  16.0

---

COCC1C=CC=C/C1=[O+]\CCl  0.0
COCC1=C(OCCl)[CH+]C=CC1  9.2
C[O+]1C[C@H]2C=CCC=C2O[C@@H]1Cl  14.7
C=[O+]C[C@H]1C=CC=C[C@@H]1OCCl  29.6

---

COC1OB1C  0.0
CBC(=O)OC  1.2
C=[BH-]O/C=[O+]\C  30.3